Computed reactant, transition state and product (gas phase, no zero-point energy; ±0.7 kcal/mol)

CCC(=C=NC1[BH2-][SH+]1)NO → CCC(/C=N/C1[BH2-][SH+]1)=[NH+]/[O-] ([1,4] hydrogen shift)

21
reactant, positions in Å
B 1.878 -3.075 0.087
C 1.879 -1.520 0.158
S 3.109 -2.096 1.449
N 0.788 -0.839 0.792
C 0.266 0.135 0.239
C -0.485 1.118 -0.213
C -1.710 0.878 -1.053
C -2.998 1.087 -0.259
N -0.248 2.476 0.125
O 0.968 2.655 0.815
H 2.586 -3.589 -0.718
H 1.039 -3.671 0.678
H 2.427 -0.935 -0.578
H 2.194 -2.072 2.425
H -1.688 1.554 -1.912
H -1.668 -0.134 -1.449
H -3.056 0.375 0.562
H -3.037 2.090 0.161
H -3.867 0.946 -0.899
H -0.210 3.040 -0.718
H 1.651 2.208 0.292

21
transition state, 20.4 kcal/mol above the reactant
B 2.260 -2.870 -0.705
C 2.168 -1.377 -0.263
S 2.980 -2.309 1.156
N 0.920 -0.838 0.166
C 0.735 0.405 -0.090
C -0.543 1.043 0.096
C -1.864 0.538 -0.373
C -3.053 1.402 0.024
N -0.368 2.279 0.499
O 0.904 2.648 0.743
H 3.199 -3.197 -1.359
H 1.310 -3.569 -0.562
H 2.891 -0.645 -0.619
H 1.814 -2.491 1.788
H -1.814 0.434 -1.459
H -1.962 -0.476 0.019
H -3.127 1.495 1.108
H -2.995 2.404 -0.404
H -3.976 0.956 -0.338
H -1.033 3.029 0.382
H 1.370 1.770 0.175

21
product, -23.4 kcal/mol relative to the reactant
B 2.193 -2.572 -1.396
C 2.122 -1.360 -0.416
S 2.376 -2.894 0.644
N 0.873 -0.755 -0.117
C 0.862 0.527 -0.070
C -0.381 1.221 0.166
C -1.668 0.480 0.359
C -2.882 1.348 0.662
N -0.352 2.536 0.195
O 0.649 3.301 0.040
H 3.249 -2.823 -1.881
H 1.179 -3.054 -1.782
H 3.000 -0.730 -0.273
H 1.064 -3.057 0.850
H -1.846 -0.117 -0.536
H -1.515 -0.243 1.160
H -2.752 1.922 1.580
H -3.105 2.038 -0.151
H -3.757 0.716 0.796
H -1.243 3.005 0.363
H 1.750 1.143 -0.207

Bond lengths, start to saddle to product (Å; atoms in order): O10–H21 0.97, 1.15, 2.44; C5–H21 2.49, 1.53, 1.09